Calculated reaction energies (gas phase, electronic energies; relative to the pair in contact; products in contact; ±0.6 kcal/mol)

CC#[O+].O=C=NCBr
* CC(=O)N(C#[O+])CBr, energy change -1.8 kcal/mol  (addition)
* CC=O.[O+]#C/N=C/Br, energy change +13.1 kcal/mol  (hydrogen transfer between molecules)
* CC(=[OH+])C(=O)/N=C/Br, energy change +6.3 kcal/mol  (addition)


CC#[O+].N#CCN=C=O
* CC(=O)N(C#[O+])CC#N, energy change +10.4 kcal/mol  (addition)


CC#[O+].COCN=C=O
* COCN(C#[O+])C(C)=O, energy change -2.2 kcal/mol  (addition)
* C=N/C=[O+]\C(C)=O.C=O, energy change +5.5 kcal/mol